Computed reactions, easiest found (gas phase, electronic energies; reactants and products apart)

reaction, barrier, reaction energy (kcal/mol)
CC/C=C(\F)O/N=C(\C)C=O -> CCC(/N=C(\C)C=O)C(=O)F | 24.5 ± 2.1 | -51.5 ± 0.8
CC/C=C(\F)O/N=C(\C)C=O -> CC(C=O)N=O.CCC#CF | 94.0 ± 0.8 | 69.2 ± 0.8
CC/C=C(\F)O/N=C(\C)C=O -> C.CC/C=C(\F)ON=C=C=O | 108.0 ± 2.1 | 49.6 ± 0.8
CC(Br)N(F)OOC=S -> CC(Br)N(F)OSC=O | 3.2 ± 0.6 | -50.6 ± 0.6
C=C1COC(O)C1 -> C=C(CO)CC=O | 44.3 ± 0.3 | 6.1 ± 0.3
C=C1COC(O)C1 -> C=C(C)COC=O | 52.6 ± 0.3 | -6.1 ± 0.3
C=C1COC(O)C1 -> C=C1COC(=O)C1.[H][H] | 84.4 ± 0.3 | 11.4 ± 0.3
CNNC(C)(N)ON -> CN/N=C(\C)N.[NH3+][O-] | 34.7 ± 0.6 | 34.0 ± 0.6
CNNC(C)(N)ON -> CNNC(C)=N.NO | 42.7 ± 0.6 | 9.6 ± 0.6
CNNC(C)(N)ON -> C=N.CC(N)(N)ON | 76.5 ± 0.6 | -4.2 ± 0.6
C[C@H](P)C/C(Br)=C1\C[C@@H]1N -> C=C(C=N)[C@H](Br)C[C@H](C)P | 32.3 ± 0.7 | -20.8 ± 0.7
CC[C@]1(C)CC[C@@H](O)N1F -> CCC1(C)CCC(=O)N1.F | 41.5 ± 0.8 | -59.5 ± 0.7
CC[C@]1(C)CC[C@@H](O)N1F -> CCC(C)(CCC=O)NF | 49.9 ± 0.7 | 9.8 ± 0.7
CC[C@]1(C)CC[C@@H](O)N1F -> CCC1(C)CCC(O)=N1.F | 51.6 ± 0.7 | -48.0 ± 0.7
CC[C@]1(C)CC[C@@H](O)N1F -> CC[C@]1(C)CCN1[C@@H](O)F | 57.1 ± 0.7 | -28.2 ± 0.7
CC[C@]1(C)CC[C@@H](O)N1F -> CCC(C)(C/C=C/O)NF | 78.4 ± 0.8 | 17.2 ± 0.7
CC1CC1=C=CCl -> C=CCC#CCCl | 42.5 ± 0.5 | -13.7 ± 0.5
CC1CC1=C=CCl -> C/C=C1/C/C1=C\Cl | 43.1 ± 2.1 | -4.9 ± 0.5
CC1CC1=C=CCl -> C=CCC=C=CCl | 59.9 ± 0.5 | -12.4 ± 0.5
CC1CC1=C=CCl -> C#CC1=C(C)C1.Cl | 64.7 ± 0.5 | 26.9 ± 0.5
CC1CC1=C=CCl -> C#CC1=CC1C.Cl | 65.6 ± 0.5 | 30.5 ± 0.5
CC1CC1=C=CCl -> C/C=C\C#CCCl | 95.3 ± 0.5 | -19.1 ± 0.5
O=C1CSC1O.O=C[SiH3] -> O=C[SiH2]O[C@H]1CS[C@H]1O | 28.4 ± 0.6 | -41.8 ± 0.6